Calculated relative energies of isomers, kcal/mol (electronic energies, gas phase; best shapes found; machine-learned potential)

CC1=C(C)[C@](C)(Br)[C@H](C=O)C1  0
C=C1C(C)=C[C@@H](CO)[C@@]1(C)Br  11 ± 1
CC1=C[C@H]2CO[C@]1(C)[C@]2(C)Br  13 ± 1
C=C(Br)[C@@]1(C)OCC=C[C@@H]1C  26 ± 1

C=C1C[C@H]2N[C@H]2C1=C  0
C=C1CC=CC12CN2  3 ± 2
C=C1C[C@H]2N[C@H]3[C@@H]1[C@H]32  12 ± 2
C=C1CC2C=C1CN2  68 ± 2

CN(Cc1cccs1)C(=O)CBr  0
CN1Cc2sccc2C1(O)CBr  10 ± 1
CN(Cc1cccs1)/C(O)=C\Br  27 ± 1
C=C1SC=CC1O/C(CBr)=N/C  37 ± 1

CCC1CC/C(=N/C)O1  0
C=CCCC(=O)N(C)C  7 ± 1
CN(C)C1(O)CC=CC1  15 ± 1
CN(C)C1=CCCCO1  17 ± 1
C=CC/C=C(\[O-])[NH+](C)C  44 ± 1